Computed activation energies (gas phase, electronic energies; ±3 kJ/mol)

Start: O=C1C[C@H](F)[C@]2(F)C(=O)N12

| product | barrier (kJ/mol) |
|---|---|
| O=C1C[C@H](F)[C@]2(F)OC2=N1 | 160 |
| C=CC1(F)C(=O)N1C(=O)F | 335 |

Start: BNCC/C(=C/S)CC

| product | barrier (kJ/mol) |
|---|---|
| BNCCC(C=S)CC | 208 |
| BN=C.C=C(CC)CS | 270 |
| BNCCC(=C)C=S.C | 281 |

Start: C=C=C1OCCC1SC

| product | barrier (kJ/mol) |
|---|---|
| C=CC1=CCCO1.C=S | 159 |
| C=C=C=C(CCO)SC | 364 |